Calculated reactions and barriers (gas phase, no zero-point energy; reactants and products apart)

reactant: CO[C@@H](C)[N:1]1C[C@H:2]1[OH:3]
product: COC(C)[NH:1]C[CH:2]=[O:3]
bonds: broken N1–C2, O3–H4; formed N1–H4
barrier: 175 ± 2 kJ/mol
reaction energy: -80 ± 2 kJ/mol

reactant: CO[C@@H](C)N1[CH2:1][C@H:2]1O
product: COC(C)/[N+]([CH2-:1])=[CH:2]/O
bonds: broken C1–C2
barrier: 211 ± 3 kJ/mol
reaction energy: 95 ± 2 kJ/mol

reactant: CO[C@@H:1](C)[N:2]1[C@H](O)[CH2:3]1
product: CO/[C:1](C)=[N:2]/C(O)[CH3:3]
bonds: broken C1–H4, N2–C3; formed C3–H4
barrier: 287 ± 9 kJ/mol
reaction energy: -127 ± 2 kJ/mol

reactant: O=N/C(F)=[C:1]1/C=C[CH:2]1O
product: O=NC(F)=[C:1]=C/C=[CH:2]/O
bonds: broken C1–C2
barrier: 133 ± 3 kJ/mol
reaction energy: 30 ± 3 kJ/mol

reactant: O[CH:2]1C=C/C1=C(\F)N=[O:1]
product: O[C:2]1=C(/C(F)=N\[OH:1])C=C1
bonds: broken C2–H3; formed O1–H3
barrier: 191 ± 3 kJ/mol
reaction energy: 18 ± 3 kJ/mol

reactant: O=N/C(F)=[C:1]1/C=C[CH:2]1O
product: O=NC(F)=[C:1]=C/C=[CH:2]\O
bonds: broken C1–C2
barrier: 202 ± 3 kJ/mol
reaction energy: 20 ± 3 kJ/mol

reactant: C[C:1]1(CCl)S[S:2][C:3]1=O
product: C[C:1](CCl)=S=[S:2].[O+]#[C-:3]
bonds: broken C1–C3, S2–C3
barrier: 164 ± 2 kJ/mol
reaction energy: 82 ± 2 kJ/mol

reactant: C[C:1]1([CH2:2][Cl:3])C(=O)S[S:4]1
product: C[C:1]1([Cl:3])C(=O)S[S:4][CH2:2]1
bonds: broken C1–S4, C2–Cl3; formed C1–Cl3, C2–S4
barrier: 206 ± 3 kJ/mol
reaction energy: -34 ± 2 kJ/mol

reactant: C[C:1]1(CCl)[S:2][S:3][C:4]1=O
product: C[C:1](CCl)=[S:2].O=[C:4]=[S:3]
bonds: broken C1–C4, S2–S3
barrier: 225 ± 9 kJ/mol
reaction energy: 9 ± 2 kJ/mol

reactant: CC1([CH2:1][Cl:2])[S:3][S:4][C:5]1=O
product: CC1([C:5](=O)[Cl:2])[CH2:1][S:3]1=[S:4]
bonds: broken C1–Cl2, S4–C5; formed C1–S3, Cl2–C5
barrier: 260 ± 2 kJ/mol
reaction energy: 86 ± 2 kJ/mol

reactant: C[C:1]1([CH2:2][Cl:3])SS[C:4]1=O
product: C[C:1](SS[C:4](=O)[Cl:3])=[CH2:2]
bonds: broken C1–C4, C2–Cl3; formed Cl3–C4
barrier: 275 ± 2 kJ/mol
reaction energy: 19 ± 2 kJ/mol

reactant: CS/C([OH:3])=[N:4]\N.Cc1n/[c:1](=[N:2]/S)oo1
product: CSC(=[O:3])[N:4](N)[C:1]1([NH:2]S)N=C(C)OO1
bonds: broken O3–H5; formed C1–N4, N2–H5
barrier: 43 ± 4 kJ/mol
reaction energy: -103 ± 4 kJ/mol